Computed reactions, easiest found (gas phase, electronic energies; reactants and products apart; closed-shell steps only)

reaction, barrier, reaction energy (kcal/mol)
C=C(S)CBr.CB1CC(C)S1>>CB1C[C@H](C)S[C@@](S)(CBr)C1,16.8 ± 0.8,-16.1 ± 0.8
C=C(S)CBr.CB1CC(C)S1>>CB1S[C@H](C)[C@H]1C[C@@H](S)CBr,79.7 ± 0.8,-22.8 ± 0.8
C=NC(CC)(CO)CBr>>C=O.CC/C(CBr)=N/C,50.3 ± 0.6,19.3 ± 0.6
C=NC(CC)(CO)CBr>>C=NC(Br)(CC)CCO,54.0 ± 0.7,-4.4 ± 0.6
C=NC(CC)(CO)CBr>>C/N=C(\CO)CBr.C=C,60.8 ± 0.6,27.2 ± 0.6
C=NC(CC)(CO)CBr>>C=NC(CC)CBr.C=O,96.6 ± 0.6,19.7 ± 0.6
CN1N(S)CCC12CCN2>>C[NH+]1N([S-])CCC12CCN2,25.8 ± 0.7,15.7 ± 0.7
CN1N(S)CCC12CCN2>>CN1C(CCN)=CCN1S,54.6 ± 0.7,-6.8 ± 0.7
CN1N(S)CCC12CCN2>>C=C.CN1C(=N)CCN1S,62.1 ± 0.7,3.8 ± 0.7
CN1N(S)CCC12CCN2>>CCN(S)N(C)C1=NCC1,84.0 ± 0.8,3.9 ± 0.7
C=CC(C)/C(C)=C(/N)OC>>C#C.C/C=C(\C)C(N)OC,75.3 ± 0.7,39.7 ± 0.7
C=CC(C)/C(C)=C(/N)OC>>CC1=C(N)OCCCC1C,97.3 ± 0.8,-21.1 ± 0.7
CCCOC(C)OC>>C=COCCC.CO,65.7 ± 0.3,20.7 ± 0.3
CCCOC(C)OC>>CO.C[C]OCCC,67.8 ± 0.3,69.1 ± 0.3
CCCOC(C)OC>>C=CC.COC(C)O,72.1 ± 0.3,13.2 ± 0.3
CCCOC(C)OC>>C=C.COC(C)OC,88.2 ± 0.3,27.3 ± 0.3
CS[C@H]1CC(=S)N=C[C@@H]1C>>CC1=CCC(=S)N=C1.CS,56.9 ± 0.7,20.2 ± 0.7
CS[C@H]1CC(=S)N=C[C@@H]1C>>C=[S+][C@H]1CC([S-])=NC[C@@H]1C,57.6 ± 2.1,51.6 ± 2.1
CS[C@H]1CC(=S)N=C[C@@H]1C>>C[C@H]1C=N[C@]2(S)CS[C@H]1C2,63.9 ± 2.2,-12.8 ± 0.7